Calculated start, saddle point and product (electronic energies, gas phase; ±0.6 kcal/mol)

C=N[C@H]1CCO[C@H]1C → C=COCC/C=N/C

Reactant (Å):
C -1.93 -0.86 1.58
N -0.85 -0.26 1.30
C -0.60 0.01 -0.10
C -0.53 1.54 -0.32
C 0.88 1.75 -0.90
O 1.64 0.67 -0.40
C 0.80 -0.46 -0.54
C 1.39 -1.62 0.22
H -2.65 -1.17 0.82
H -2.16 -1.08 2.62
H -1.37 -0.45 -0.74
H -1.31 1.90 -0.98
H -0.62 2.03 0.64
H 0.86 1.72 -1.99
H 1.34 2.68 -0.58
H 0.74 -0.71 -1.61
H 1.47 -1.37 1.28
H 2.38 -1.85 -0.17
H 0.76 -2.50 0.12

Transition state (Å), 53.1 kcal/mol above it:
C -1.26 -1.46 1.28
N -1.15 -0.12 1.13
C -0.98 0.32 -0.10
C -0.60 1.77 -0.27
C 0.85 1.84 -0.77
O 1.58 0.79 -0.18
C 0.99 -0.40 -0.51
C 1.21 -1.55 0.25
H -1.73 -2.05 0.48
H -1.44 -1.81 2.28
H -1.42 -0.22 -0.94
H -1.26 2.29 -0.97
H -0.68 2.24 0.71
H 0.88 1.73 -1.86
H 1.34 2.77 -0.50
H 0.77 -0.51 -1.57
H 1.87 -1.45 1.11
H 1.25 -2.49 -0.28
H 0.02 -1.73 0.96

Product (Å), at 17.0 kcal/mol:
C -1.97 -1.53 1.22
N -1.37 -0.21 1.24
C -1.19 0.37 0.13
C -0.54 1.71 0.04
C 0.69 1.70 -0.85
O 1.73 0.90 -0.32
C 1.72 -0.41 -0.69
C 2.43 -1.33 -0.06
H -2.24 -1.86 0.21
H -2.85 -1.53 1.85
H -1.50 -0.10 -0.81
H -1.25 2.43 -0.38
H -0.27 2.04 1.04
H 0.44 1.36 -1.86
H 1.10 2.71 -0.93
H 1.11 -0.64 -1.56
H 3.03 -1.09 0.80
H 2.43 -2.35 -0.43
H -1.26 -2.24 1.64

Changing bonds at start, saddle and product (Å; atoms numbered as listed): C3–C7 1.54, 2.14, 3.12; C8–H19 1.09, 1.40, 4.17; C1–H19 3.47, 1.35, 1.09


B[C@H]1CC=C[C@]1(C)C(=O)O → BC1CCC=C1C.O=C=O (loss of carbon dioxide)

Reactant (Å):
B 0.90 -0.94 -1.72
C 0.08 -0.91 -0.41
C 1.42 -0.95 0.42
C 1.50 0.43 1.01
C 0.40 1.15 0.77
C -0.66 0.39 0.02
C -1.25 1.17 -1.15
C -1.80 -0.04 0.95
O -2.94 -0.14 0.61
O -1.44 -0.37 2.21
H 1.40 0.06 -2.14
H 1.17 -1.99 -2.22
H -0.51 -1.80 -0.23
H 2.31 -1.16 -0.20
H 1.41 -1.75 1.17
H 2.37 0.78 1.54
H 0.25 2.17 1.09
H -0.46 1.48 -1.83
H -1.78 2.05 -0.79
H -1.97 0.55 -1.69
H -0.50 -0.15 2.33

Transition state (Å), 42.4 kcal/mol above it:
B 1.10 -0.91 -1.67
C 0.07 -0.89 -0.52
C 1.31 -0.99 0.47
C 1.21 0.30 1.27
C 0.35 1.18 0.59
C -0.59 0.45 -0.17
C -1.44 1.11 -1.22
C -1.71 -0.02 1.19
O -2.86 0.05 0.84
O -1.10 -0.43 2.20
H 1.61 0.11 -2.01
H 1.47 -1.95 -2.10
H -0.58 -1.75 -0.42
H 2.28 -1.03 -0.06
H 1.26 -1.90 1.07
H 2.03 0.65 1.88
H 0.24 2.23 0.82
H -0.83 1.31 -2.10
H -1.85 2.05 -0.85
H -2.27 0.47 -1.49
H 0.21 -0.01 2.00

Product (Å), at -13.4 kcal/mol:
B 1.34 -0.93 -1.66
C 0.17 -0.71 -0.68
C 1.21 -0.92 0.49
C 1.20 0.39 1.31
C 0.21 1.26 0.60
C -0.35 0.67 -0.46
C -1.37 1.26 -1.38
C -2.31 -0.69 1.74
O -3.16 -0.32 1.04
O -1.48 -1.08 2.44
H 2.02 0.00 -1.96
H 1.64 -2.03 -2.00
H -0.60 -1.48 -0.67
H 2.23 -1.10 0.10
H 0.97 -1.80 1.07
H 2.19 0.85 1.34
H -0.00 2.28 0.91
H -0.99 1.26 -2.40
H -1.63 2.28 -1.09
H -2.28 0.66 -1.37
H 0.91 0.19 2.34

Changing bonds at start, saddle and product (Å; atoms numbered as listed): C6–C8 1.54, 1.82, 3.24; O10–H21 0.97, 1.39, 2.71; C4–H21 2.47, 1.27, 1.09


CCNC(Cl)CN=O → CC/N=C/CN=O.Cl (loss of hydrogen chloride)

Reactant (Å):
C 1.66 -0.48 -2.15
C 0.55 -0.90 -1.21
N 0.36 0.11 -0.18
C -0.67 -0.14 0.74
Cl -2.36 -0.21 -0.03
C -0.73 0.92 1.81
N -1.71 0.53 2.86
O -2.39 1.44 3.23
H 1.81 -1.23 -2.92
H 2.60 -0.35 -1.60
H 1.42 0.46 -2.64
H 0.81 -1.84 -0.71
H -0.37 -1.08 -1.77
H 0.26 1.03 -0.59
H -0.56 -1.13 1.18
H -0.98 1.91 1.42
H 0.24 0.95 2.32

Transition state (Å), 25.3 kcal/mol above it:
C 1.54 -0.55 -2.21
C 0.47 -0.96 -1.22
N 0.25 0.08 -0.22
C -0.13 -0.15 0.98
Cl -2.51 0.61 -0.44
C -0.54 0.92 1.91
N -1.67 0.38 2.76
O -2.37 1.25 3.19
H 1.65 -1.32 -2.97
H 2.50 -0.41 -1.72
H 1.27 0.37 -2.71
H 0.72 -1.88 -0.70
H -0.51 -1.08 -1.70
H -0.01 0.99 -0.59
H -0.11 -1.17 1.33
H -0.85 1.83 1.41
H 0.27 1.10 2.63

Product (Å), at 7.9 kcal/mol:
C 1.30 -0.69 -2.08
C 0.21 -1.17 -1.14
N -0.20 -0.10 -0.25
C -0.03 -0.25 1.00
Cl -1.23 2.53 -1.45
C -0.41 0.81 1.97
N -1.23 0.19 3.06
O -2.18 0.86 3.37
H 1.57 -1.47 -2.78
H 2.19 -0.41 -1.52
H 0.96 0.18 -2.64
H 0.53 -2.05 -0.57
H -0.68 -1.45 -1.72
H -0.80 1.39 -0.94
H 0.39 -1.17 1.41
H -0.94 1.64 1.51
H 0.49 1.17 2.49

Bond lengths, start to saddle to product (Å; atoms in order): N3–H14 1.01, 1.02, 1.75; C4–Cl5 1.86, 2.87, 3.90; Cl5–H14 2.95, 2.53, 1.32